[1,3] shift of a group, calculated barrier and reaction energy (gas phase, no zero-point energy)

barrier, reaction energy in kJ/mol
C/C=C(\CC)[C@@H]1O[C@@H]1O>>CCC1=C[C@@H](O)O[C@H]1C  195 ± 8  -97 ± 2
C[Si](C)(C)CC(=O)[O-]>>C=C([O-])O[Si](C)(C)C  53 ± 2  16 ± 2
CC1CC(=O)C(=C=O)N1O>>CC1CC(=O)C(C(=O)O)=N1  123 ± 3  -243 ± 3
OC1N=C=C(Cl)CCN1>>N#C[C@@]1(Cl)CCN[C@H]1O  53 ± 3  -181 ± 3